Calculated relative energies of isomers, eV (gas phase, electronic energies; best shapes found; from a machine-learned potential)

O=C(S)C1(CS)CC1  0.00
CCC1(CS)SC1=O  0.05 ± 0.02
OC(=S)C1(CS)CC1  0.11 ± 0.02
OC1(S)SCC12CC2  0.76 ± 0.03

NCNC1CN=CC1=S  0.00
NCNN1C=CC(=S)C1  0.64 ± 0.03
N=CNN1CC=C(S)C1  0.83 ± 0.03
C=NN1CC(=S)C(N)C1  0.89 ± 0.03
S=C1CN2CC1NCN2  0.98 ± 0.03
C=NC1CN(N)CC1=S  1.25 ± 0.03
S[C@@]12CN3C[C@@H]1N2CN3  1.43 ± 0.03
C=[N+]1CC([S-])=CNCN1  2.62 ± 0.09
S=C1CN2[CH-]C1NC[NH2+]2  3.72 ± 0.03

C=C(OC/C(F)=C/C)C(=O)Cl  0.00
C=C(F)[C@@H](C)[C@]1(Cl)OCC1=O  0.28 ± 0.03
C/C=C(\F)COC1=C(Cl)OC1  1.70 ± 0.03

C/C(S)=C1/CCNC1  0.00
C=NC[C@@]1(C)S[C@@H]1C  0.37 ± 0.02
C=NC[C@@]1(C)S[C@H]1C  0.38 ± 0.02
C=NCC(=C)C(C)S  0.66 ± 0.02
C[C@@H](S)[C@]12CCN1C2  1.25 ± 0.02
C[C@@H](S)[C@@]12CCN1C2  1.27 ± 0.02